Isomers by computed energy, kcal/mol (gas phase, electronic energies; best shapes found)

| isomer | energy |
|---|---|
| C=CCOC(=C)C(=S)NS | 0 |
| SCC1COC(=C=NS)C1 | 10 ± 1 |
| SNC1=C2CC(CO2)CS1 | 10 ± 1 |
| SN[C][C@]12C[C@H](CO1)CS2 | 19 ± 1 |

---

| isomer | energy |
|---|---|
| CC(CS)C(=O)CO[NH2+][O-] | 0 |
| CC(CS)C(=O)COON | 17 ± 1 |
| C[C@H]1CS[C@]1(O)COON | 23 ± 1 |

---

| isomer | energy |
|---|---|
| CC(C)(CN(P)CO)N=S | 0 |
| CC(C)(CN([O-])CP)[NH+]=S | 36 ± 2 |
| CC(C)(CN(O)CP)N=S | 37 ± 2 |

---

| isomer | energy |
|---|---|
| C=COCBO | 0 |
| OC1CBCO1 | 20 ± 1 |
| O/C=C/BCO | 27 ± 1 |
| O=CCBCO | 28 ± 1 |

---

| isomer | energy |
|---|---|
| CC1CC(=O)N=CS1 | 0 |
| O[C@@]12C[C@@H](C1)SC=N2 | 18 ± 1 |
| C=CC/C(O)=N\C=S | 23 ± 1 |
| N=CSC1CC(=O)C1 | 26 ± 1 |
| [C-]#[N+][C@@]1(O)C[C@@H](S)C1 | 42 ± 1 |
| OC1(/N=C\S)C=CC1 | 48 ± 1 |

---

| isomer | energy |
|---|---|
| Cc1c[nH]cn1 | 0 |
| Cc1cnc[nH]1 | 1 ± 1 |
| CC1=NCN=C1 | 14 ± 1 |
| C=C1C=NCN1 | 25 ± 1 |
| [C-]#[N+]C/N=C/C | 42 ± 1 |
| CC1=NCN[C]1 | 50 ± 1 |